Loss of carbon monoxide, calculated reaction energy (gas phase, electronic energies; reactants and products apart; closed-shell steps only; from a machine-learned potential, ±0.6 kcal/mol)

reaction energy in kcal/mol
C[SiH]1C2=C1C(=C=O)ON2>>C[SiH]1C(=N)C1=C=O.[C-]#[O+]  -61.3
C=C(F)C(=O)C(=O)F>>C=C(F)C(=O)F.[C-]#[O+]  -4.1
C[Si]1(C)COCC1=O>>C[Si]1(C)COC1.[C-]#[O+]  +14.9
CC#C/C(=C/S)CC=O>>C=C(C#CC)CS.[C-]#[O+]  +2.4
CSC(Cl)CBr.O=CB(O)CF>>CSC(C)Cl.OB(Br)CF.[C-]#[O+]  -33.4
O=C(O)c1ccc[nH]1>>Oc1ccc[nH]1.[C-]#[O+]  +31.6